Substitution at carbon: 6 computed examples (gas phase, electronic energies; relative to separate molecules; products in contact; closed-shell steps only)

barrier, reaction energy in kJ/mol
O=C(Cl)CCc1ccccc1.[CH2-][S+](C)C | C[S+](C)CC(=O)CCc1ccccc1.[Cl-] | 13 ± 4 | -92 ± 4
C=C(O)/N=C\Cl.CC1(S)C=NC1 | C=C(O)/N=C\[N+]1=CC(C)(S)C1.[Cl-] | 67 ± 4 | 43 ± 4
C=[N+](C)[O-].O=C1C=CC(=O)N1 | C=N[O-].COC1=[NH+]C(=O)C=C1 | 294 ± 9 | 203 ± 9
C=[N+](C)[O-].C[Si](C)(C)CN=C=N | C=[N+](C)OC[Si](C)(C)C.N#C[NH-] | 305 ± 4 | 120 ± 4
C=[N+](C)[O-].O=C1C=CC(=O)N1 | C=N[O-].C[NH+]1C(=O)C=CC1=O | 339 ± 9 | 219 ± 9
C=[N+](C)[O-].CC(=O)NCN=C=N | C=N[O-].CO/C(C)=[NH+]\CN=C=N | 356 ± 5 | 226 ± 4